Computed reactions, easiest found (gas phase, electronic energies; relative to separate molecules; from a machine-learned potential)

NC(=O)[SiH2]Cl.Nc1ccccc1

| product | reaction energy (kcal/mol) | barrier (kcal/mol) | kind |
|---|---|---|---|
| NC(=O)[Si@@H](Cl)[C@H]1C=C[C@H](N)C=C1 | 5.2 ± 0.9 | 40.4 ± 0.8 | addition |
| NC(=O)[Si@@H](Cl)[C@H]1C=CCC(N)=C1 | -0.9 ± 0.9 | 41.5 ± 0.9 | addition |
| NC(=O)[Si@@H](Cl)[C@@H]1C=CCC(N)=C1 | -0.8 ± 0.9 | 41.6 ± 0.8 | addition |
| NC(=O)[Si@@H](Cl)[C@@H]1C=CCC=C1N | -1.2 ± 0.8 | 42.2 ± 0.8 | addition |
| NC(=O)[Si@@H](Cl)[C@@]1(N)C=CC=CC1 | 7.0 ± 0.8 | 63.0 ± 2.2 | addition |
| N=C(OC1C=CC(N)=CC1)[SiH2]Cl | 29.6 ± 0.8 | 63.0 ± 0.8 | addition |
| N/C(O[C@@H]1C=CC=C[C@H]1N)=[SiH]\Cl | 54.8 ± 0.8 | 76.8 ± 0.8 | addition |

CS[SiH2]Cl.Nc1ccccc1

| product | reaction energy (kcal/mol) | barrier (kcal/mol) | kind |
|---|---|---|---|
| CS[Si@@H](Cl)[C@H]1C=CCC=C1N | 0.4 ± 0.8 | 39.6 ± 0.8 | addition |
| CS[Si@@H](Cl)[C@H]1C=CCC(N)=C1 | -0.2 ± 0.8 | 40.2 ± 0.8 | addition |
| CS[Si@@H](Cl)[C@H]1C=C[C@H](N)C=C1 | 5.8 ± 0.8 | 40.8 ± 0.8 | addition |
| CS[SiH](Cl)C1(N)C=CCC=C1 | 7.0 ± 0.8 | 41.3 ± 0.8 | addition |
| CS[Si@@H](Cl)[C@@H]1C=CCC=C1N | 0.0 ± 0.8 | 43.0 ± 0.8 | addition |
| CS[Si@@H](Cl)[C@@H]1C=CCC(N)=C1 | -0.3 ± 0.8 | 43.6 ± 0.8 | addition |
| NC1(CS[SiH2]Cl)C=CCC=C1 | 14.7 ± 0.8 | 68.5 ± 0.8 | addition |
| N[C@H]1C=C[C@H](CS[SiH2]Cl)C=C1 | 16.5 ± 0.8 | 79.8 ± 0.8 | addition |